Isomers by computed energy, kcal/mol (electronic energies, gas phase; best shapes found; ±0.6 kcal/mol)

N=C(N)/C=C(\N)CS  0.0
C=C(N)C(S)=C(N)N  8.6
NC(N)=CC1(N)CS1  13.2
NC(N)=C=C(N)CS  30.3

CC1(C)SC=CSS1  0.0
CSC1(C)SC=CS1  6.4
C/[S+]=C(\C)S/C=C\[S-]  40.5

C=C(CO)CSB(C)C#N  0.0
C=C(/C=[S+]/[BH-](C)C#N)CO  30.0
C[BH-](C#N)[S+]1C=C(CO)C1  32.5
C=C(/C=[S+]\[BH-](C)C#N)CO  33.8
C[BH-]1C(=N)C2/C(=C\O)C[S+]12  44.9
C[BH-]1C(=N)C2/C(=C/O)C[S+]12  50.3

CCC1(C=O)NCNO1  0.0
C=NOC(N)(C=O)CC  2.6
C=NC(C=O)(CC)ON  14.4
CC/C(=C/O)NCN=O  24.7

CC(C=O)CCC=N  0.0
CC(C=N)CCC=O  0.2
C[C@H]1CC[C@@H]2N[C@H]1O2  9.1

C=CC(=C=O)C(=O)/C(F)=N\C  0.0
C/N=C(/F)C(=O)C1C=CC1=O  9.5
C/N=C(F)\C(O)=C1\C=CC1=O  14.9
C/N=C(/F)C(=O)[C@]12C[C@H]1C2=O  30.4
C=N[C@]1(F)O[C@H]1[C@]12C[C@H]1C2=O  49.7

C=CCC(=O)C(C)(C)F  0.0
C/C(F)=C1\CC(C)CO1  5.6
C=CC/C(OC)=C(\C)F  29.3
C=C(F)[C@]1(OC)C[C@@H]1C  33.4

C/[O+]=C(\O)C[Si](C)(C)C  0.0
C=C(O)[O+](C)[Si](C)(C)C  9.2
C=C(OC)[OH+][Si](C)(C)C  10.2
CO/C([OH2+])=C/[Si](C)(C)C  43.1

C=C(C)/C(P)=N/C  0.0
C/N=C\C1(C)CP1  1.2
CN=C=C(C)CP  9.6
CC1=[C-][NH+](C)PC1  34.6

CC1=C(C=O)ONC(=O)O1  0.0
CC1=C(C=O)ON=C(O)O1  10.8
CC(=O)C(C=O)ON=C=O  15.8